Ring closure (ring of 6), calculated barrier and reaction energy (electronic energies, gas phase; from a machine-learned potential)

barrier, reaction energy in kcal/mol
C=C(CP)NSN=C=O>>[O-]C1=NS[NH+]=C(CP)C1  14.0 ± 0.6  +6.0 ± 0.6
CC#C/C(=N\C)SC(C)=N>>C[N-]C1=C=C(C)[NH+]=C(C)S1  27.8 ± 0.7  +18.5 ± 0.7
C#CC(=S)C(=O)C1(N)C=CP1>>O=C1C([S-])=C=C[NH2+]C12C=CP2  30.6 ± 0.8  +25.5 ± 0.8
C=C=C=C(C#CF)C(C)(C)Br>>CC(C)(Br)C1=C=C(F)CC#C1  46.0 ± 0.8  +27.6 ± 0.8
C=N/C(Cl)=C\C(=C=S)ON>>NOC1=CC(Cl)=NCC1=S  27.7 ± 2.1  -38.0 ± 0.7
N=C([O-])Cc1ccco1>>O=C1CC2=C[CH-]C(N1)O2  53.0 ± 0.6  +44.8 ± 0.6